Calculated reaction energies (gas phase, no zero-point energy; relative to separate molecules; products apart, ions in contact; closed-shell steps only)

BC(C)OC=C.C=CC(=O)N=C
- B[C@@H](C)O[C@@H]1CCC=C(N=C)O1: reaction energy -127 ± 4 kJ/mol  ([4+2] cycloaddition)
- BC(CC/N=C(\O)C=C)OC=C: reaction energy -80 ± 4 kJ/mol  (addition)

O=C1CC2NC(=S)N12
- O=C1CC=[NH+]C([S-])=N1: reaction energy -50 ± 2 kJ/mol  (ring opening)
- N=C=S.O=C1CC=N1: reaction energy 30 ± 2 kJ/mol  (retro-[2+2] cycloaddition)
- C=CNC(=S)N=C=O: reaction energy -125 ± 2 kJ/mol
- O=C1CC2N=C(S)N12: reaction energy 47 ± 2 kJ/mol  ([1,3] hydrogen shift)
- NC(C=C=O)N=C=S: reaction energy -36 ± 2 kJ/mol
- O=C=CC1N=C(S)N1: reaction energy 56 ± 2 kJ/mol

CC1=C(CO)N1.CC1C=NC=N1
- CC1=N[C@@]1(CO)[C@H]1N=C[C@H](C)N1: reaction energy -209 ± 4 kJ/mol  (addition)
- CC1=N[C@@]1(CO)N1C=N[C@@H](C)C1: reaction energy -221 ± 4 kJ/mol  (addition)
- C[C@@H]1N=CN[C@@H]1[C@@]1(C)N/C1=C\O: reaction energy -200 ± 4 kJ/mol  (addition)

CC1OC1=C1CCC1
- CC1C(=O)C12CCC2: reaction energy -36 ± 1 kJ/mol  ([1,3] shift of a group)
- CC(=O)C=C1CCC1: reaction energy -151 ± 1 kJ/mol

C=C1C=CNC(C)O1
- C=C(O)/C=C\N=C\C: reaction energy 24 ± 2 kJ/mol
- C=C(O)/C=C\N=C/C: reaction energy 36 ± 2 kJ/mol
- C/C=N/C=C\C(C)=O: reaction energy 7 ± 2 kJ/mol
- C=C=CC=N.CC=O: reaction energy 170 ± 2 kJ/mol  (retro-[4+2] cycloaddition)
- C=COC(=C)CC=N: reaction energy 99 ± 2 kJ/mol
- C#C/C=C\NC(C)O: reaction energy 113 ± 2 kJ/mol

C/C=C1\NC1C.O=NC=C1CC1
- C[C@@H]1[NH+]=C1[C@@H](C)C1(/C=N/[O-])CC1: reaction energy 8 ± 9 kJ/mol  (addition)

O=C1[C@@H]2NO[C@H]1N2
- N=CNC=O.[C-]#[O+]: reaction energy -326 ± 2 kJ/mol  (loss of carbon monoxide)
- N=CC(=O)NC=O: reaction energy -338 ± 2 kJ/mol
- NC1ON=CC1=O: reaction energy -163 ± 2 kJ/mol
- O[C@@]12[C@@H]3NO[C@H]1N32: reaction energy 59 ± 2 kJ/mol
- O[C@]12[C@@H]3N[C@H]1N2O3: reaction energy 110 ± 2 kJ/mol

OC1C/C1=C\Cl
- C=C(C=O)CCl: reaction energy -139 ± 2 kJ/mol
- C#CCC=O.Cl: reaction energy 5 ± 2 kJ/mol  (loss of hydrogen chloride)
- O=CC/C=C\Cl: reaction energy -124 ± 2 kJ/mol
- C#CC(O)CCl: reaction energy -25 ± 2 kJ/mol
- ClC=C1C=C1.O: reaction energy 121 ± 2 kJ/mol  (loss of water)

CCCNC(N)CC
- CCC=N.CCCN: reaction energy 67 ± 2 kJ/mol
- CC/C=N/CCC.N: reaction energy 38 ± 2 kJ/mol  (loss of ammonia)
- C/C=C/NCCC.N: reaction energy 56 ± 2 kJ/mol  (loss of ammonia)
- C=CC.CCC(N)N: reaction energy 72 ± 2 kJ/mol  (loss of propene)

CC(CS)C(F)=C=S
- C[C@@H]1CSC(=S)[C@@H]1F: reaction energy -153 ± 2 kJ/mol
- CC(C=[SH+])/C(F)=C/[S-]: reaction energy 134 ± 9 kJ/mol  ([1,4] hydrogen shift)

ClC1=NNN1Cl
- N=N/C(Cl)=N/Cl: reaction energy -96 ± 2 kJ/mol  (ring opening)
- N#CCl.N=NCl: reaction energy -94 ± 2 kJ/mol  (retro-[2+2] cycloaddition)
- ClC1=[N+](Cl)[N-]N1: reaction energy 95 ± 2 kJ/mol  ([1,2] hydrogen shift)

O=C(F)CCl.[CH2-][S+](C)C
- C[S+](C)C.[O-]/C(F)=C\Cl: reaction energy -28 ± 3 kJ/mol  (hydrogen transfer between molecules)
- C[S+](C)CCC(=O)F.[Cl-]: reaction energy -205 ± 3 kJ/mol  (substitution at carbon)